Calculated relative energies of isomers, kJ/mol (electronic energies, gas phase; best shapes found; ±2 kJ/mol)

C/C=C1/OC=C(C=O)C1C  0
C/C=C/C(C)=C(C=O)C=O  26
CC=C=C(C)C(C=O)C=O  100
C=C[C@@]12O[C@@H]1[C@H](C=O)[C@@H]2C  158

CC1=NCCC1(C)Br  0
C=CC(C)(Br)C(C)=N  82
C=CC(C)(Br)C(=C)N  95
C=CC(C)(Br)/C=N/C  113

C/C=C1/C=CCN1C  0
CC=C=C/C=C\NC  97
CC#C/C=C\CNC  117
CC1=C=CCCN1C  146
CC=C=CC1CN1C  169

C[C@@H]1P[C@H]2CN[C@]1(C)O2  0
CC1=NC[C@@H](O)P[C@H]1C  16
C/C(=N/CC=O)C(C)P  71